Isomers by computed energy, kcal/mol (gas phase, electronic energies; best shapes found)

C=CC(=O)B(N)C(C)(F)N=O  0
C[C@@H]1NB([C@](C)(F)N=O)C1=O  12 ± 1
CC(F)(N=O)[B-]12NC1(C)C2=[OH+]  38 ± 1
C[C@@H]1N2B([C@](C)(F)N=O)[C@@]12O  46 ± 1

N/C=C1/CNC(O)C1  0
NCC1=CNC(O)C1  1 ± 1
N=C/C(=C/N)CCO  2 ± 1
N/C=C(/CN)CC=O  2 ± 1
N/C=C(\C=C\O)CN  12 ± 1
N/C=C1/C[C@@H](O)[C@@H]1N  16 ± 1
N=C[C@@]1(CN)C[C@H]1O  18 ± 1

CCC(C)N=C=O  0
CCC1CN=CO1  13 ± 1
C=C(CC)/N=C\O  21 ± 1
CC/C=C/N=C\O  24 ± 1
C/C=C/C/N=C\O  27 ± 1
CCC1CN1C=O  30 ± 1

ClC12CSSN=C1CON2  0
NOCC1=NSSC=C1Cl  12 ± 1
NO/C=C(N=S)/C(Cl)=C\S  46 ± 2
[NH-]OCC1=[NH+]SSC=C1Cl  47 ± 2